Easiest reactions found, calculated (electronic energies, gas phase; reactants and products apart; from a machine-learned potential)

# N=CC#CC(=S)N=N

| product | barrier (kcal/mol) | reaction energy (kcal/mol) | kind |
|---|---|---|---|
| N#N.N=CC=C=C=S | 13.1 ± 0.6 | -59.5 ± 0.6 | loss of nitrogen |
| N=CC1=C=C([S-])N=[NH+]1 | 26.6 ± 0.7 | +8.5 ± 2.1 | ring closure (ring of 5) |
| N=CC#CC12NN1S2 | 42.5 ± 0.6 | +31.8 ± 0.6 |  |
| C#CC(=S)N=N.C#N | 96.5 ± 0.6 | +11.1 ± 0.6 | loss of hydrogen cyanide |

# C=C(O)O[C@@](O)(F)[C@H](C)Cl

| product | barrier (kcal/mol) | reaction energy (kcal/mol) | kind |
|---|---|---|---|
| CC(=O)O.CC(Cl)C(=O)F | 19.3 ± 0.7 | -21.3 ± 0.7 | loss of acetic acid |
| C=C(O)OC(=O)C(C)Cl.F | 41.4 ± 0.7 | +1.6 ± 0.7 | loss of hydrogen fluoride |
| C=C(O)O.CC(Cl)C(=O)F | 45.0 ± 0.7 | +5.6 ± 0.7 |  |
| C=C=O.CC(Cl)C(O)(O)F | 47.8 ± 0.7 | +6.3 ± 0.7 | loss of ketene |

# COS(=O)(=O)OCC(N)=O.NO

| product | barrier (kcal/mol) | reaction energy (kcal/mol) | kind |
|---|---|---|---|
| COS(=O)(=O)OCC(N)(O)NO | 37.8 ± 0.8 | -0.1 ± 0.8 | addition |

# CC(F)/C(N=N)=N/C#N

| product | barrier (kcal/mol) | reaction energy (kcal/mol) | kind |
|---|---|---|---|
| CC(F)C1=NNN=C=N1 | 38.1 ± 0.6 | +36.8 ± 0.7 | ring closure (ring of 6) |
| CC(F)C1=NC(=N)N=N1 | 52.0 ± 0.7 | -15.2 ± 0.6 |  |
| N=C=N[C@@]1(N=N)C[C@H]1F | 85.1 ± 0.8 | +16.1 ± 0.6 |  |

# C=C(N)C(O)(S)CO

| product | barrier (kcal/mol) | reaction energy (kcal/mol) | kind |
|---|---|---|---|
| C[C@@]1(N)S[C@]1(O)CO | 26.8 ± 0.6 | -5.3 ± 0.6 |  |
| C=C(N)C(=S)CO.O | 38.2 ± 0.6 | +7.4 ± 0.6 | loss of water |
| C/C(N)=C(\O)S.C=O | 38.7 ± 0.6 | +19.6 ± 0.6 | loss of formaldehyde |
| C[C@@]1(N)O[C@@]1(S)CO | 39.6 ± 0.6 | +8.2 ± 0.6 |  |
| C=C(N)C(=O)CO.S | 40.7 ± 0.6 | +5.1 ± 0.6 | loss of hydrogen sulfide |

# C=C1CC2(O)CC=C12

| product | barrier (kcal/mol) | reaction energy (kcal/mol) | kind |
|---|---|---|---|
| C=CC1=C(O)CC1=C | 26.4 ± 0.3 | -38.9 ± 0.3 | ring opening |